Reactions found by calculation (gas phase, electronic energies; reactants and products apart; closed-shell steps only; machine-learned potential)

reactant: CC[OH:3].C[C:1](N/C=C/C=O)=[O:2]
product: CC[O:3][C:1](C)(N/C=C/C=O)[OH:2]
bonds: broken O3–H4; formed C1–O3, O2–H4
reaction energy: 1 ± 3 kJ/mol
barrier: 152 ± 3 kJ/mol

reactant: CC(=O)N/[CH:1]=[CH:2]/C=O.CC[OH:3]
product: CC[O:3][CH:2](C=O)[CH2:1]NC(C)=O
bonds: broken O3–H4; formed C1–H4, C2–O3
reaction energy: -39 ± 3 kJ/mol
barrier: 281 ± 3 kJ/mol

* * *

reactant: C/C(=[N:1]\C)[CH2:2]CCl
product: C/C([NH:1]C)=[CH:2]/CCl
bonds: broken C2–H3; formed N1–H3
reaction energy: 13 ± 2 kJ/mol
barrier: 253 ± 2 kJ/mol

reactant: C/N=[C:1](\C)[CH2:2][CH2:3]Cl
product: C/N=[CH:1]/C.Cl[CH:3]=[CH2:2]
bonds: broken C1–C2, C3–H4; formed C1–H4
reaction energy: 115 ± 2 kJ/mol
barrier: 352 ± 9 kJ/mol

reactant: C/N=[C:1](\[CH3:2])[CH2:3]CCl
product: CN=[C:1]=[CH:3]CCl.[CH4:2]
bonds: broken C1–C2, C3–H4; formed C2–H4
reaction energy: 126 ± 2 kJ/mol
barrier: 475 ± 2 kJ/mol

* * *

reactant: FC(F)(F)O/C=C/[CH:1]=[O:2].[ClH:3]
product: FC(F)(F)O/C=C/[CH:1]([OH:2])[Cl:3]
bonds: broken Cl3–H4; formed C1–Cl3, O2–H4
reaction energy: -26 ± 3 kJ/mol
barrier: 86 ± 3 kJ/mol

reactant: FC(F)(F)O/[CH:1]=C/C=[O:2].[ClH:3]
product: FC(F)(F)O[CH:1](/C=C/[OH:2])[Cl:3]
bonds: broken Cl3–H4; formed C1–Cl3, O2–H4
reaction energy: -29 ± 3 kJ/mol
barrier: 153 ± 3 kJ/mol

reactant: O=C/[CH:2]=[CH:1]/OC(F)(F)F.[ClH:3]
product: O=C[CH2:2][CH:1](OC(F)(F)F)[Cl:3]
bonds: broken Cl3–H4; formed C1–Cl3, C2–H4
reaction energy: -59 ± 3 kJ/mol
barrier: 166 ± 3 kJ/mol

reactant: O=[CH:2]/[CH:1]=C/OC(F)(F)F.[ClH:3]
product: FC(F)(F)OC=[CH2:1].O=[CH:2][Cl:3]
bonds: broken C1–C2, Cl3–H4; formed C1–H4, C2–Cl3
reaction energy: 17 ± 3 kJ/mol
barrier: 220 ± 3 kJ/mol

reactant: O=C/[CH:2]=[CH:1]/OC(F)(F)F.[ClH:3]
product: O=C[CH:2]([CH2:1]OC(F)(F)F)[Cl:3]
bonds: broken Cl3–H4; formed C1–H4, C2–Cl3
reaction energy: -53 ± 3 kJ/mol
barrier: 227 ± 3 kJ/mol